Reactions found by calculation (electronic energies, gas phase; products apart; closed-shell steps only)

reactant: N#CP(Cl)/[N:1]=N/[CH2:2][CH:3]=[NH:4]
product: N#CP(Cl)[NH:1]N=[CH2:2].[CH:3]#[N:4]
bonds: broken C2-C3, N4-H5; formed N1-H5
reaction energy: -2.0 ± 0.6 kcal/mol
barrier: 31.6 ± 0.7 kcal/mol

reactant: N#CP(Cl)/N=N/[CH2:1]C=[NH:2]
product: N#CP(Cl)/N=N/[CH:1]=C/[NH2:2]
bonds: broken C1-H3; formed N2-H3
reaction energy: -9.9 ± 0.6 kcal/mol
barrier: 56.1 ± 0.6 kcal/mol

reactant: N#CP(Cl)/[N:1]=N/[CH2:2]C=N
product: N#CP(Cl)[NH:1]/N=[CH:2]\C=N
bonds: broken C2-H3; formed N1-H3
reaction energy: -17.3 ± 0.6 kcal/mol
barrier: 60.3 ± 0.7 kcal/mol

reactant: C[C@]1(CS)C[O:1][C@@:2]1(CF)[OH:3]
product: CC(CS)(C[OH:1])[C:2](CF)=[O:3]
bonds: broken O1-C2, O3-H4; formed O1-H4
reaction energy: -8.3 ± 0.7 kcal/mol
barrier: 41.9 ± 0.7 kcal/mol

reactant: C[C@:1]1(CS)[CH2:2][O:3][C@:4]1(O)CF
product: C/[C:1](CS)=[C:4](/O)CF.[CH2:2]=[O:3]
bonds: broken C1-C2, O3-C4
reaction energy: 18.3 ± 0.7 kcal/mol
barrier: 56.1 ± 0.7 kcal/mol

reactant: C[C@:1]1(CS)[CH2:2][O:3][C@:4]1(O)CF
product: C[C:1](CS)=[CH2:2].O[C:4](CF)=[O:3]
bonds: broken C1-C4, C2-O3
reaction energy: -5.8 ± 0.7 kcal/mol
barrier: 58.8 ± 0.7 kcal/mol

reactant: C[C@:1]1(CS)CO[C@:2]1([OH:3])[CH2:4][F:5]
product: C[C:1]1(CS)CO[C:2](=[O:3])[CH2:4]1.[FH:5]
bonds: broken C1-C2, O3-H6, C4-F5; formed C1-C4, F5-H6
reaction energy: -28.3 ± 0.7 kcal/mol
barrier: 60.5 ± 0.7 kcal/mol

reactant: C[C@]1(CS)C[O:1][C@:2]1(O)[CH2:3][F:4]
product: C[C@]1(CS)C[O:1][CH2:3][C@:2]1(O)[F:4]
bonds: broken O1-C2, C3-F4; formed O1-C3, C2-F4
reaction energy: -16.1 ± 0.7 kcal/mol
barrier: 63.5 ± 0.7 kcal/mol

reactant: C[C@:1]1([CH2:2][SH:3])CO[C@]1(O)CF
product: C[C@@H:1]1CO[C@]1(O)CF.[CH2:2]=[S:3]
bonds: broken C1-C2, S3-H4; formed C1-H4
reaction energy: 29.9 ± 0.7 kcal/mol
barrier: 86.4 ± 0.7 kcal/mol

reactant: CCC(C)[C:1](C)([CH3:2])[OH:3]
product: CCC(C)[C:1](C)=[CH2:2].[OH2:3]
bonds: broken C1-O3, C2-H4; formed O3-H4
reaction energy: 13.5 ± 0.3 kcal/mol
barrier: 69.4 ± 0.3 kcal/mol

reactant: CC[CH:1](C)[C:2](C)(C)[OH:3]
product: CC[C:1](C)=[C:2](C)C.[OH2:3]
bonds: broken C1-H4, C2-O3; formed O3-H4
reaction energy: 13.4 ± 0.3 kcal/mol
barrier: 70.2 ± 0.3 kcal/mol

reactant: CCC(C)[C:1](C)([CH3:2])[OH:3]
product: CCC(C)[C:1](C)=[O:3].[CH4:2]
bonds: broken C1-C2, O3-H4; formed C2-H4
reaction energy: 5.6 ± 0.3 kcal/mol
barrier: 86.3 ± 0.3 kcal/mol

reactant: CC[CH:1](C)[C:2](C)(C)[OH:3]
product: CC[CH2:1]C.C[C:2](C)=[O:3]
bonds: broken C1-C2, O3-H4; formed C1-H4
reaction energy: 8.7 ± 0.3 kcal/mol
barrier: 87.6 ± 0.3 kcal/mol